Calculated reactions, lowest barriers found (gas phase, no zero-point energy; reactants and products apart; closed-shell steps only)

product, barrier, reaction energy (kJ/mol)

# CSC1CN1S
CSC/C=N/S	207 ± 9	-86 ± 2
CS/C(C)=N\S	218 ± 9	-112 ± 2
C=C(NS)SC	243 ± 2	-70 ± 2
C/[S+]=C/CN[S-]	251 ± 2	34 ± 2
# CPOC#CO.NOCC(O)O
CPO/C(=[C-]/[OH2+])C(ON)C(O)O	283 ± 4	38 ± 4
# CP(C)C1CN1CC#N
CP(C)C/C=N\CC#N	242 ± 9	-64 ± 3
C=C=N.CP(C)C1C=N1	303 ± 3	211 ± 3